Retro-[2+2] cycloaddition: 6 computed examples (gas phase, electronic energies; products apart; closed-shell steps only)

(barrier, reaction energy; kcal/mol)
CC(=O)C1COC1 | C=CC(C)=O.C=O | 49 ± 1 | 7 ± 1
NC#CC1(F)CCO1 | C=C.NC#CC(=O)F | 59 ± 1 | -4 ± 1
OC1=NCC1 | C=C.N#CO | 67 ± 1 | 20 ± 1
FC#CC1(Cl)CCO1 | C=C(Cl)C#CF.C=O | 57 ± 2 | 12 ± 1
CP1CN=C1CF | C=PC.N#CCF | 55 ± 2 | 12 ± 1
CCP1CCO1 | C=O.C=PCC | 62 ± 1 | 35 ± 1